Loss of ethane, calculated barrier (gas phase, no zero-point energy; closed-shell steps only)

(barrier; kJ/mol)
CCC(C)(CC)CN=C=O>>C=C(CC)CN=C=O.CC  389 ± 9
CCC1(/C=C(\O)S)CC1>>CC.O=C(S)C=C1CC1  299 ± 3
CCNC#CC(O)CC>>CC.CCNC#CC=O  392 ± 3
CCC(O)C(=C=O)COC>>CC.COCC(=C=O)C=O  400 ± 2
CC[C@@H](O)[C@@](C)(F)Br>>CC.CC(F)(Br)C=O  388 ± 2
CCC(O)(Cl)COC>>CC.COCC(=O)Cl  377 ± 2